Easiest reactions found, calculated (gas phase, no zero-point energy; products apart; closed-shell steps only; machine-learned potential)

{
  "reactant": "C/C=C/CP(Cl)C(C)(C)N",
  "reactions_kcal_mol": [
    {
      "product": "C=C(C)P(Cl)C/C=C/C.N",
      "barrier": 72.0,
      "reaction_energy": 16.2,
      "error": 0.7,
      "type": "loss of ammonia"
    },
    {
      "product": "C/C=C/CP(N)(Cl)=C(C)C",
      "barrier": 77.0,
      "reaction_energy": 11.3,
      "error": 0.8,
      "type": "[1,2] shift of a group"
    },
    {
      "product": "CC[C@@H]1CP(Cl)[C@](C)(N)C1",
      "barrier": 100.1,
      "reaction_energy": -16.4,
      "error": 0.7
    }
  ]
}

{
  "reactant": "C=C1CCC1(CCl)PC",
  "reactions_kcal_mol": [
    {
      "product": "CPCC1=C(CCl)CC1",
      "barrier": 56.4,
      "reaction_energy": -0.3,
      "error": 2.1,
      "type": "[1,3] shift of a group"
    },
    {
      "product": "C#CCCC(CCl)PC",
      "barrier": 73.8,
      "reaction_energy": 11.1,
      "error": 2.1
    },
    {
      "product": "C=C(CC)/C(CCl)=P\\C",
      "barrier": 78.6,
      "reaction_energy": -5.8,
      "error": 0.6
    }
  ]
}

{
  "reactant": "C#CC1(N)CN1",
  "reactions_kcal_mol": [
    {
      "product": "C#CC(=N)CN",
      "barrier": 45.6,
      "reaction_energy": -15.8,
      "error": 0.5
    },
    {
      "product": "C#CC1=NC1.N",
      "barrier": 57.9,
      "reaction_energy": 23.1,
      "error": 0.4,
      "type": "loss of ammonia"
    },
    {
      "product": "C=C1N2CC12N",
      "barrier": 86.2,
      "reaction_energy": 4.0,
      "error": 0.4
    }
  ]
}

{
  "reactant": "CCC(Br)CN(C)CC",
  "reactions_kcal_mol": [
    {
      "product": "Br.C/C=C\\CN(C)CC",
      "barrier": 53.3,
      "reaction_energy": 22.3,
      "error": 0.7,
      "type": "loss of hydrogen bromide"
    },
    {
      "product": "Br.CC/C=C/N(C)CC",
      "barrier": 53.7,
      "reaction_energy": 16.8,
      "error": 0.7,
      "type": "loss of hydrogen bromide"
    },
    {
      "product": "CC[C-](Br)C[NH+](C)CC",
      "barrier": 62.1,
      "reaction_energy": 57.8,
      "error": 0.6,
      "type": "[1,3] hydrogen shift"
    },
    {
      "product": "C=C.CCC(Br)CNC",
      "barrier": 70.5,
      "reaction_energy": 20.6,
      "error": 0.6,
      "type": "loss of ethylene"
    },
    {
      "product": "CCN(C)C(C)(Br)CC",
      "barrier": 118.8,
      "reaction_energy": -6.5,
      "error": 0.7
    }
  ]
}